Lowest calculated barriers found (gas phase, no zero-point energy; products apart)

NC(O)(CC1CC1)c1cccs1
→ N.O=C(CC1CC1)c1cccs1: Ea = 1.73 ± 0.04 eV, reaction energy +0.19 ± 0.04 eV  (loss of ammonia)
→ C=C(C)CC(N)(O)c1cccs1: Ea = 3.14 ± 0.09 eV, reaction energy -0.33 ± 0.04 eV
→ CC1CC1.NC(=O)c1cccs1: Ea = 3.35 ± 0.04 eV, reaction energy -0.13 ± 0.04 eV
→ CC1CC1.N=C(O)c1cccs1: Ea = 4.19 ± 0.04 eV, reaction energy +0.37 ± 0.04 eV

C#CO/C(=C\N=S)N=C
→ O=C=CCN=C=CN=S: Ea = 0.90 ± 0.09 eV, reaction energy -1.56 ± 0.09 eV  ([3,3] sigmatropic shift)
→ C#COC(=C=NS)N=C: Ea = 2.23 ± 0.09 eV, reaction energy +0.12 ± 0.09 eV  ([1,3] hydrogen shift)

CB1C(=S)C1C
→ C/C=C1\SB1C: Ea = 0.19 ± 0.02 eV, reaction energy -1.82 ± 0.02 eV  ([1,3] shift of a group)
→ C/C=C1/SB1C: Ea = 0.30 ± 0.02 eV, reaction energy -1.77 ± 0.02 eV  ([1,3] shift of a group)